Calculated start, saddle point and product (electronic energies, gas phase; machine-learned potential, ±0.7 kcal/mol)

BC[C@H](C)C#C[C@H](N)CC → CC[C@@H](N)C1=C[C@@H](C)CB1

Reactant (Å):
B 0.371 -0.931 3.002
C 1.631 -0.224 2.426
C 2.093 -0.665 1.033
C 3.402 0.007 0.622
C 1.035 -0.387 0.054
C 0.149 -0.127 -0.727
C -0.939 0.223 -1.656
N -0.878 1.610 -2.124
C -2.298 -0.047 -1.010
C -3.454 0.119 -1.984
H -0.044 -1.938 2.516
H -0.164 -0.497 3.974
H 2.429 -0.429 3.158
H 1.516 0.865 2.455
H 2.247 -1.747 1.052
H 3.276 1.089 0.593
H 4.186 -0.227 1.344
H 3.725 -0.324 -0.362
H -0.852 -0.414 -2.540
H -0.002 1.767 -2.603
H -0.870 2.224 -1.317
H -2.288 -1.056 -0.598
H -2.411 0.634 -0.162
H -3.347 -0.564 -2.827
H -3.488 1.131 -2.379
H -4.403 -0.098 -1.496

Transition state (Å), 50.8 kcal/mol above it:
B 0.491 -0.095 1.786
C 1.924 -0.523 2.243
C 2.284 -0.760 0.746
C 3.319 0.192 0.195
C 0.845 -0.461 0.260
C 0.433 0.430 -0.731
C -0.972 0.377 -1.230
N -1.398 1.588 -1.940
C -2.099 -0.071 -0.298
C -3.396 -0.373 -1.037
H 0.181 -1.338 0.573
H -0.510 0.323 2.261
H 2.031 -1.360 2.932
H 2.480 0.323 2.659
H 2.561 -1.794 0.535
H 3.026 1.225 0.384
H 4.286 0.009 0.663
H 3.416 0.081 -0.884
H -0.851 -0.411 -1.998
H -0.595 1.942 -2.448
H -1.607 2.301 -1.249
H -1.792 -0.959 0.259
H -2.267 0.714 0.444
H -3.243 -1.167 -1.769
H -3.751 0.503 -1.571
H -4.171 -0.700 -0.344

Product (Å), at -44.3 kcal/mol:
B 0.520 0.683 1.349
C 2.009 0.259 1.610
C 2.382 -0.652 0.422
C 3.585 -0.151 -0.375
C 1.140 -0.697 -0.423
C 0.084 0.018 0.027
C -1.238 0.131 -0.683
N -1.593 1.520 -0.999
C -2.354 -0.494 0.151
C -3.699 -0.509 -0.559
H 1.131 -1.270 -1.349
H -0.133 1.399 2.046
H 2.126 -0.245 2.574
H 2.665 1.133 1.664
H 2.607 -1.665 0.771
H 3.405 0.866 -0.726
H 4.481 -0.144 0.245
H 3.778 -0.780 -1.245
H -1.185 -0.405 -1.637
H -0.863 1.937 -1.562
H -1.627 2.055 -0.138
H -2.056 -1.510 0.417
H -2.429 0.063 1.091
H -3.644 -1.099 -1.475
H -4.002 0.498 -0.831
H -4.470 -0.946 0.075

Bond lengths, start to saddle to product (Å; atoms in order): B1–H11 1.19, 1.76, 3.39; B1–C6 3.82, 2.57, 1.54; C5–H11 3.10, 1.14, 1.09


C/C=C(\OC)C(N)Cl → C/C=C(/C=N)OC.Cl (loss of hydrogen chloride)

Reactant (Å):
C -0.765 1.741 -1.460
C 0.376 0.900 -0.990
C 0.344 0.093 0.071
O -0.762 -0.061 0.873
C -1.798 -0.864 0.304
C 1.543 -0.649 0.557
N 1.738 -0.458 1.937
Cl 1.306 -2.460 0.115
H -0.422 2.749 -1.689
H -1.207 1.337 -2.372
H -1.539 1.807 -0.699
H 1.310 0.952 -1.537
H -2.137 -0.446 -0.644
H -2.616 -0.853 1.018
H -1.449 -1.883 0.149
H 2.428 -0.389 -0.011
H 2.478 -1.035 2.303
H 0.882 -0.625 2.447

Transition state (Å), 17.5 kcal/mol above it:
C -0.774 1.919 -1.570
C 0.335 1.089 -1.034
C 0.283 0.387 0.109
O -0.812 0.353 0.932
C -1.642 -0.789 0.643
C 1.413 -0.393 0.547
N 1.448 -0.876 1.743
Cl 1.940 -3.062 -0.083
H -0.449 2.954 -1.679
H -1.055 1.568 -2.565
H -1.641 1.888 -0.918
H 1.261 1.036 -1.593
H -2.131 -0.655 -0.322
H -2.385 -0.834 1.432
H -1.048 -1.705 0.620
H 2.250 -0.596 -0.103
H 2.075 -1.670 1.870
H 0.643 -0.754 2.341

Product (Å), at +5.0 kcal/mol:
C -0.780 2.096 -1.475
C 0.249 1.099 -1.065
C 0.168 0.314 0.018
O -0.892 0.362 0.888
C -1.930 -0.554 0.540
C 1.241 -0.615 0.379
N 1.271 -1.316 1.443
Cl 3.770 -3.067 1.431
H -0.330 3.084 -1.573
H -1.198 1.838 -2.450
H -1.585 2.151 -0.749
H 1.141 1.002 -1.671
H -2.384 -0.273 -0.411
H -2.670 -0.501 1.332
H -1.542 -1.571 0.466
H 2.072 -0.702 -0.316
H 2.661 -2.360 1.564
H 0.450 -1.131 2.019

Changing bonds at start, saddle and product (Å; atoms numbered as listed): C6–Cl8 1.88, 2.79, 3.68; N7–H17 1.01, 1.02, 1.74; Cl8–H17 2.86, 2.40, 1.32


BN1C=C(OC(C)(C)C)S1 → CC(C)(C)OC1=[S+][BH2-]N=C1 ([1,2] shift of a group)

Reactant (Å):
B -0.047 -2.822 3.282
N -0.235 -2.019 2.167
C -0.973 -0.848 1.873
C -0.630 -0.681 0.581
O -1.033 0.145 -0.377
C -0.008 0.869 -1.131
C 0.728 -0.102 -2.039
C 0.934 1.569 -0.171
C -0.815 1.863 -1.941
S 0.410 -2.141 0.557
H 0.680 -3.756 3.194
H -0.632 -2.521 4.274
H -1.622 -0.339 2.566
H 0.017 -0.677 -2.630
H 1.361 -0.784 -1.472
H 1.374 0.454 -2.717
H 1.661 2.152 -0.735
H 0.380 2.242 0.482
H 1.474 0.850 0.444
H -1.523 1.339 -2.582
H -1.370 2.525 -1.279
H -0.153 2.462 -2.564

Transition state (Å), 28.5 kcal/mol above it:
B -0.688 -3.086 3.212
N -0.607 -2.030 2.339
C -1.208 -0.961 1.797
C -0.393 -0.540 0.761
O -0.739 0.359 -0.146
C 0.207 0.930 -1.105
C 0.575 -0.126 -2.132
C 1.423 1.498 -0.393
C -0.602 2.044 -1.741
S 1.060 -1.451 0.998
H 0.298 -3.556 3.677
H -1.783 -3.522 3.410
H -2.066 -0.471 2.233
H -0.326 -0.519 -2.603
H 1.118 -0.949 -1.672
H 1.204 0.321 -2.901
H 2.005 2.075 -1.110
H 1.115 2.159 0.415
H 2.069 0.723 0.013
H -1.513 1.641 -2.180
H -0.872 2.792 -0.999
H -0.017 2.522 -2.526

Product (Å), at -26.7 kcal/mol:
B -0.151 -2.686 2.497
N -1.426 -1.933 2.633
C -1.591 -0.954 1.842
C -0.514 -0.660 0.871
O -0.738 0.362 0.089
C 0.194 0.867 -0.939
C 0.410 -0.192 -2.003
C 1.482 1.326 -0.282
C -0.570 2.047 -1.507
S 0.778 -1.695 0.969
H 0.595 -2.561 3.430
H -0.278 -3.811 2.097
H -2.471 -0.315 1.832
H -0.547 -0.526 -2.402
H 0.959 -1.050 -1.626
H 0.984 0.249 -2.817
H 2.080 1.855 -1.024
H 1.263 2.013 0.535
H 2.068 0.496 0.100
H -1.517 1.718 -1.931
H -0.771 2.782 -0.729
H 0.020 2.519 -2.290

Changing bonds at start, saddle and product (Å; atoms numbered as listed): N2–S10 1.74, 2.22, 2.77; B1–S10 2.85, 3.26, 2.04